Calculated reactions (gas phase, electronic energies; closed-shell steps only)

reactant: CC1(C)[N:2](C=[CH2:1])[O:3]1
product: CC1(C)[N:2]=C[CH2:1][O:3]1
bonds: broken N2-O3; formed C1-O3
barrier: 28.5 ± 2.1 kcal/mol

reactant: C[C:4]1(C)[N:2](C=[CH2:1])[O:3]1
product: C1=[N:2][CH2:1]1.C[C:4](C)=[O:3]
bonds: broken N2-O3, N2-C4; formed C1-N2
barrier: 31.6 ± 2.1 kcal/mol

reactant: C[C:3]1([CH3:4])O[N:2]1C=[CH2:1]
product: C[C:3](O/[N:2]=C\[CH3:1])=[CH2:4]
bonds: broken N2-C3, C4-H5; formed C1-H5
barrier: 41.9 ± 0.6 kcal/mol

reactant: C[C:3]1([CH3:4])O[N:2]1C=[CH2:1]
product: C[C:3](O/[N:2]=C/[CH3:1])=[CH2:4]
bonds: broken N2-C3, C4-H5; formed C1-H5
barrier: 51.3 ± 0.5 kcal/mol

reactant: C=CN1[O:1][C:2]1(C)[CH3:3]
product: C=CN([OH:1])[C:2](C)=[CH2:3]
bonds: broken O1-C2, C3-H4; formed O1-H4
barrier: 61.8 ± 0.5 kcal/mol

* * *

reactant: CS[CH:1](ON)[CH2:2][F:3]
product: CS[C:1](ON)=[CH2:2].[FH:3]
bonds: broken C1-H4, C2-F3; formed F3-H4
barrier: 66.2 ± 0.5 kcal/mol

reactant: C[S:1][CH:2](ON)[CH2:3]F
product: C[SH:1].NO/[CH:2]=[CH:3]/F
bonds: broken S1-C2, C3-H4; formed S1-H4
barrier: 66.5 ± 0.5 kcal/mol

reactant: N[O:4][CH:3](CF)[S:2][CH3:1]
product: FC[CH:3]=[S:2].N[O:4][CH3:1]
bonds: broken C1-S2, C3-O4; formed C1-O4
barrier: 76.2 ± 0.5 kcal/mol